Easiest reactions found, calculated (gas phase, no zero-point energy; reactants and products apart; from a machine-learned potential)

Start: CC1=C=CCCC1(N)O

| product | reaction energy (kJ/mol) | barrier (kJ/mol) |
|---|---|---|
| CC#CCCCC(N)=O | -144 ± 3 | 146 ± 3 |
| CC1=C=CCCC1=O.N | 21 ± 3 | 161 ± 3 |
| CC=C=CCCC(=N)O | -86 ± 3 | 193 ± 3 |
| CC=C=CCCC(N)=O | -131 ± 3 | 206 ± 3 |
| CC1=C=CCCC1=N.O | 41 ± 3 | 217 ± 3 |
| CC#CCCCC(=N)O | -93 ± 3 | 218 ± 3 |

Start: C=C=C=NC(=C)C

| product | reaction energy (kJ/mol) | barrier (kJ/mol) |
|---|---|---|
| C=C=C1CC(C)=N1 | -12 ± 2 | 147 ± 2 |
| C=C1[C]N=C(C)C1 | 83 ± 9 | 188 ± 2 |
| C#CC.C=CC#N | -13 ± 2 | 193 ± 2 |
| CC1=NC#CCC1 | 88 ± 2 | 223 ± 2 |
| C=C(C)C(=C)C#N | -186 ± 2 | 310 ± 2 |
| CC(C)=NC1=C=C1 | 109 ± 2 | 354 ± 2 |

Start: C=C=C(C)PC.CCC#COBr

| product | reaction energy (kJ/mol) | barrier (kJ/mol) |
|---|---|---|
| C=C=C(C)[PH](C)=C(CC)C(=O)Br | -374 ± 4 | -5 ± 9 |

Start: CC[C@]1([C@](C)(O)SN)NO1

| product | reaction energy (kJ/mol) | barrier (kJ/mol) |
|---|---|---|
| CC/C(=[NH+]/[O-])C(C)(O)SN | -35 ± 3 | 167 ± 3 |
| CCNC(=O)C(C)(O)SN | -264 ± 3 | 189 ± 9 |
| CCC1(C(C)=O)NO1.NS | 64 ± 3 | 222 ± 3 |